Computed activation energies (gas phase, electronic energies)

reactant: C=C(C)C1=CC=[CH:1]CB[CH2:2]1
product: C=C(C)C1=[CH:2]BC[CH2:1]C=C1
bonds: broken C2–H3; formed C1–H3
barrier: 38 ± 1 kcal/mol

reactant: C=C(C)[C:1]1=[CH:2][CH:3]=C[CH2:4]BC1
product: C=C(C)[C@@:1]12CB[CH:4]=C[C@@H:3]1[CH2:2]2
bonds: broken C4–H5; formed C1–C3, C2–H5
barrier: 56 ± 1 kcal/mol

reactant: CC(C1=[CH:2]C=CCB[CH2:3]1)=[CH2:1]
product: CC(=C1[C@H:2]2C=CCB[C@@H:3]12)[CH3:1]
bonds: broken C3–H4; formed C1–H4, C2–C3
barrier: 64 ± 1 kcal/mol

reactant: NC(/C=C(/SCPO)[CH3:2])=[CH2:1]
product: N/C(=C/C(SCPO)=[CH2:2])[CH3:1]
bonds: broken C2–H3; formed C1–H3
barrier: 37 ± 1 kcal/mol

reactant: C/[C:2](=C\C(N)=[CH2:1])SCPO
product: C[C:2]1(SCPO)C=C(N)[CH2:1]1
bonds: formed C1–C2
barrier: 39 ± 1 kcal/mol

reactant: C=C(N)/[CH:1]=[C:2](\C)SC[PH:3]O
product: C=C(N)[CH2:1][C:2]1(C)SC[P:3]1O
bonds: broken P3–H4; formed C1–H4, C2–P3
barrier: 43 ± 1 kcal/mol

reactant: C=C(N)/[CH:1]=[C:2](\C)SCP[OH:3]
product: C=C(N)[CH2:1][C:2]1(C)SCP[O:3]1
bonds: broken O3–H4; formed C1–H4, C2–O3
barrier: 48 ± 1 kcal/mol

reactant: C/[C:4](SCPO)=[CH:3]\C(=[CH2:1])[NH2:2]
product: C[C@H:4](SCPO)[C@@H:3]1C(=[NH:2])[CH2:1]1
bonds: broken N2–H5; formed C1–C3, C4–H5
barrier: 75 ± 2 kcal/mol

reactant: C[C:3](=C=[C:4](C)C)[CH2:2]C=[CH2:1]
product: C[C:3]#C[C:4](C)(C)[CH2:1]C=[CH2:2]
bonds: broken C2–C3; formed C1–C4
barrier: 36 ± 1 kcal/mol

reactant: CC(C[CH:2]=[CH2:1])=[C:3]=[C:4](C)C
product: CC1=[C:3]2[CH:2](C1)[CH2:1][C:4]2(C)C
bonds: formed C1–C4, C2–C3
barrier: 62 ± 2 kcal/mol

reactant: CC([CH2:2]C=[CH2:1])=[C:3]=[C:4](C)C
product: CC1=[CH:3][C:4](C)(C)[CH2:1]C=[CH:2]1
bonds: broken C2–H5; formed C1–C4, C3–H5
barrier: 86 ± 2 kcal/mol

reactant: N[C:2](C[CH:3]=[C:4]=O)=[CH2:1]
product: N[C@:2]12C[C@H:3]1[C:4](=O)[CH2:1]2
bonds: formed C1–C4, C2–C3
barrier: 19 ± 1 kcal/mol

reactant: C=C(CC=[C:2]=[O:3])[NH2:1]
product: C=C1CC=[C:2]([OH:3])[NH:1]1
bonds: broken N1–H4; formed N1–C2, O3–H4
barrier: 43 ± 1 kcal/mol

reactant: C=C(C[CH:2]=[C:3]=O)[NH2:1]
product: C=C1C[CH2:2][C:3](=O)[NH:1]1
bonds: broken N1–H4; formed N1–C3, C2–H4
barrier: 51 ± 1 kcal/mol

reactant: O=[C:4]=[CH:3]CC(=[CH2:1])[NH2:2]
product: O=[C:4]1[CH2:1]C(=[NH:2])C[CH2:3]1
bonds: broken N2–H5; formed C1–C4, C3–H5
barrier: 57 ± 1 kcal/mol

reactant: NC(=[CH2:1])[CH2:2][CH:3]=C=[O:4]
product: NC([CH2:1][O:4]C#[CH:3])=[CH2:2]
bonds: broken C2–C3; formed C1–O4
barrier: 62 ± 1 kcal/mol

reactant: CCC1(CBr)/C(=[CH:3]/N)[O:2][NH:1]1
product: CC[C@]1(CBr)C(=[O:2])[C@@H:3](N)[NH:1]1
bonds: broken N1–O2; formed N1–C3
barrier: 23 ± 2 kcal/mol

reactant: CCC1(CBr)NO/[C:1]1=[CH:2]\N
product: CC[C@@]1(CBr)NO[C@H:1]1[C:2]N
bonds: broken C2–H3; formed C1–H3
barrier: 56 ± 1 kcal/mol

reactant: CCC1(CBr)[NH:1][O:2]/[C:3]1=C\N
product: CCC1(CBr)[NH+:1]([O-:2])/[C:3]1=C\N
bonds: broken O2–C3; formed N1–C3
barrier: 75 ± 1 kcal/mol

reactant: CCC1(CBr)[NH:1]O/[C:2]1=C\N
product: CC[C@]1(CBr)[N-:1]O[C@H:2]1C=[NH2+]
bonds: broken N1–H3; formed C2–H3
barrier: 84 ± 1 kcal/mol

reactant: CCC1(CBr)[NH:1]O/[C:2]1=[CH:3]\N
product: CC[C@@]1(CBr)[N:1]2O[C@@:2]12[CH2:3]N
bonds: broken N1–H4; formed N1–C2, C3–H4
barrier: 85 ± 1 kcal/mol

reactant: CC1([CH:2]=[CH2:1])C=C[CH2:3]C=[C:4]1C
product: C[C@@]12C=C[CH:3]=C[C@:4]1(C)[C@@H:2]2[CH3:1]
bonds: broken C3–H5; formed C1–H5, C2–C4
barrier: 38 ± 1 kcal/mol

reactant: CC1=[CH:4]CC=C[C:3]1(C)[CH:2]=[CH2:1]
product: CC1=[C:3](C)C=CC[CH2:4]1.[CH:1]#[CH:2]
bonds: broken C1–H5, C2–C3; formed C4–H5
barrier: 71 ± 1 kcal/mol

reactant: CC1=CC[CH:4]=C[C:3]1(C)[CH:2]=[CH2:1]
product: CC1=CC[CH2:4]C=[C:3]1C.[CH:1]#[CH:2]
bonds: broken C1–H5, C2–C3; formed C4–H5
barrier: 71 ± 1 kcal/mol

reactant: C=CC1(C)C([CH3:4])=[CH:3]C[CH:2]=[CH:1]1
product: C=C[C@@]1(C)C(=[CH2:4])[C@H:3]2C[C@H:2]2[CH2:1]1
bonds: broken C4–H5; formed C1–H5, C2–C3
barrier: 87 ± 1 kcal/mol

reactant: C=CC1(C)C([CH3:4])=[CH:3]C[CH:2]=[CH:1]1
product: C=C[C@@]1(C)C(=[CH2:4])[C@@H:3]2C[C@@H:2]2[CH2:1]1
bonds: broken C4–H5; formed C1–H5, C2–C3
barrier: 90 ± 1 kcal/mol